Computed reactions, easiest found (electronic energies, gas phase; products apart; closed-shell steps only; ±0.4 kcal/mol)

From FC(Cl)CCCl

| product | barrier (kcal/mol) | reaction energy (kcal/mol) |
|---|---|---|
| Cl.F/C=C/CCl | 60.9 | +21.7 |
| C=CC(F)Cl.Cl | 65.4 | +20.8 |
| Cl/C=C\CCl.F | 66.7 | +16.1 |
| Cl/C=C/CCl.F | 66.9 | +16.4 |
| C[C@@H](Cl)[C@H](F)Cl | 86.6 | +0.3 |
| FC(CCl)CCl | 87.5 | +1.7 |
| FCC(Cl)CCl | 103.1 | +2.7 |